Computed activation energies (gas phase, no zero-point energy; relative to separate molecules; closed-shell steps only)

CC=C=C(C)C(C)(O)F

| product | barrier (kcal/mol) |
|---|---|
| CC=C=C(C)C(C)=O.F | 37.1 ± 0.6 |
| CC#CCC.CC(=O)F | 40.2 ± 0.6 |
| C/C=C/[C@]1(C)O[C@]1(C)F | 50.9 ± 0.6 |
| C=C(O)C(C)=C=CC.F | 50.9 ± 0.6 |
| C/C=C(F)\C(C)=C(/C)O | 54.3 ± 0.6 |
| CC#C/C(C)=C(/C)O.F | 57.7 ± 0.7 |
| CC(=O)F.CC=C=CC | 78.3 ± 0.7 |
| C.CC=C=C(C)C(=O)F | 86.3 ± 0.6 |

C=C(O)C(=C)/C=N\C#CF

| product | barrier (kcal/mol) |
|---|---|
| C=C(O)C1=CN=C=C(F)C1 | 25.1 ± 0.7 |

C#CC(=O)C=S.C=C(CF)N1NO1

| product | barrier (kcal/mol) |
|---|---|
| C#CC(=O)CSC/C(=C\F)N1NO1 | 15.4 ± 0.9 |

O=C([O-])C(F)CC1CCC1

| product | barrier (kcal/mol) |
|---|---|
| [O-]/C(O)=C(\F)CC1CCC1 | 55.5 ± 0.7 |
| CCC/C=C\C(F)C(=O)[O-] | 62.0 ± 0.7 |
| [CH2-]C[C@H]1COC(=O)[C@@H](F)C1 | 63.4 ± 0.7 |
| [CH2-]C[C@H]1COC(=O)[C@H](F)C1 | 64.9 ± 0.8 |
| C=C.C=CCC(F)C(=O)[O-] | 67.3 ± 2.1 |
| O=C1OCCC[CH-]CC1F | 88.3 ± 2.1 |

CC/C(=C(\C)N)C(C)Br

| product | barrier (kcal/mol) |
|---|---|
| C/C=C(/CC)C(C)=[NH2+].[Br-] | 13.2 ± 0.6 |
| C.CC/C(=C\Br)C(C)=N | 70.4 ± 0.6 |
| C.C=C(N)C(=C)C(C)Br | 77.7 ± 2.1 |
| C.CC/C(=C/Br)C(C)=N | 79.1 ± 0.7 |

N/C=C\ON.S=C1NC1=S

| product | barrier (kcal/mol) |
|---|---|
| NOCC=[NH2+].S=C1N=C1[S-] | 2.0 ± 0.7 |
| NO[C@H]1NC(=C=S)S[C@H]1N | 17.2 ± 2.1 |

CC/C(N)=C/C1=CNC(C)C1

| product | barrier (kcal/mol) |
|---|---|
| CCC(=N)/C=C1\CNC(C)C1 | 33.4 ± 0.8 |

COC1OC(=O)OC1=O

| product | barrier (kcal/mol) |
|---|---|
| COC1OC1=O.O=C=O | 36.9 ± 0.4 |
| COC=O.O=C=O.[C-]#[O+] | 44.6 ± 0.4 |
| O=C(O)OC1OCC1=O | 83.2 ± 0.4 |
| COC(=O)C(=O)OC=O | 84.4 ± 0.5 |
| COc1oc(=O)oc1O | 90.1 ± 0.4 |